Calculated start, saddle point and product (gas phase, no zero-point energy; ±0.03 eV)

CC(Cl)(CS)C1(C)CC1 → C=C(CS)C1(C)CC1.Cl (loss of hydrogen chloride)

22
reactant, positions in Å
C 0.456 0.189 -1.825
C -0.246 -0.357 -0.595
Cl -2.014 -0.505 -1.023
C 0.254 -1.762 -0.242
S 0.318 -2.974 -1.583
C -0.163 0.537 0.637
C -0.741 -0.026 1.916
C 1.037 1.437 0.804
C -0.309 2.021 0.468
H 1.535 0.187 -1.670
H 0.128 1.198 -2.055
H 0.240 -0.448 -2.677
H 1.284 -1.669 0.106
H -0.337 -2.176 0.569
H -1.003 -3.042 -1.778
H -0.739 0.747 2.685
H -0.161 -0.865 2.298
H -1.769 -0.351 1.766
H 1.411 1.561 1.811
H 1.792 1.461 0.035
H -0.446 2.424 -0.523
H -0.848 2.545 1.243

22
transition state, 1.83 eV above the reactant
C 0.576 0.102 -1.730
C 0.349 -0.353 -0.408
Cl -2.360 -0.735 -1.530
C 0.409 -1.815 -0.101
S 0.413 -2.962 -1.488
C -0.013 0.531 0.671
C -0.602 -0.034 1.938
C 0.948 1.746 0.808
C -0.421 1.954 0.312
H 1.134 -0.574 -2.365
H 0.761 1.157 -1.878
H -0.568 -0.110 -1.978
H 1.348 -1.962 0.445
H -0.399 -2.069 0.579
H -0.818 -2.577 -1.892
H -0.785 0.774 2.643
H 0.057 -0.754 2.420
H -1.557 -0.513 1.715
H 1.184 1.994 1.832
H 1.771 1.792 0.112
H -0.590 2.177 -0.728
H -1.154 2.364 0.990

22
product, 0.67 eV relative to the reactant
C 0.077 0.139 -1.823
C 0.264 -0.226 -0.551
Cl -2.894 -1.754 -1.263
C 0.664 -1.623 -0.141
S 1.028 -2.815 -1.453
C 0.097 0.715 0.601
C -0.912 0.309 1.653
C 1.347 1.402 1.096
C 0.280 2.186 0.375
H 0.251 -0.556 -2.631
H -0.223 1.147 -2.073
H -1.902 -0.941 -1.385
H 1.573 -1.567 0.460
H -0.103 -2.053 0.502
H -0.241 -3.012 -1.835
H -0.953 1.062 2.438
H -0.651 -0.640 2.121
H -1.909 0.212 1.222
H 1.455 1.539 2.162
H 2.265 1.221 0.557
H 0.513 2.535 -0.618
H -0.341 2.852 0.957

Bond lengths, start to saddle to product (Å; atoms in order): C1-H12 1.09, 1.19, 2.30; C2-Cl3 1.83, 2.96, 3.58; Cl3-H12 2.80, 1.95, 1.29


C=C/C(=C\O)[C@@H]1[C@@H]2C[C@@H]21 → C/C=C(\C=O)[C@@H]1[C@@H]2C[C@@H]21 ([1,5] hydrogen shift)

19
reactant, positions in Å
C 2.397 -0.361 1.325
C 1.461 -0.958 0.574
C 0.552 -0.293 -0.366
C 0.946 0.664 -1.219
O 2.196 1.173 -1.347
C -0.855 -0.795 -0.409
C -1.889 -0.373 0.592
C -1.979 1.077 0.255
C -2.001 0.057 -0.842
H 2.518 0.715 1.337
H 3.032 -0.938 1.982
H 1.340 -2.033 0.667
H 0.252 1.104 -1.920
H 2.783 0.682 -0.760
H -0.936 -1.842 -0.696
H -2.580 -0.983 1.142
H -2.921 1.560 0.477
H -1.104 1.706 0.372
H -2.795 -0.177 -1.526

19
transition state, 1.07 eV above the reactant
C 2.741 -0.357 0.813
C 1.450 -0.882 0.604
C 0.465 -0.208 -0.122
C 0.937 0.734 -1.042
O 2.128 1.195 -1.055
C -0.914 -0.763 -0.256
C -2.049 -0.308 0.611
C -2.120 1.120 0.188
C -2.030 0.038 -0.845
H 2.809 0.626 1.275
H 3.509 -1.043 1.145
H 1.254 -1.923 0.848
H 0.291 0.983 -1.885
H 2.762 0.371 -0.340
H -0.946 -1.825 -0.489
H -2.775 -0.900 1.136
H -3.082 1.605 0.291
H -1.265 1.766 0.354
H -2.747 -0.244 -1.592

19
product, -0.30 eV relative to the reactant
C 2.563 0.229 1.038
C 1.170 -0.223 0.744
C 0.541 -0.272 -0.444
C 1.152 0.115 -1.740
O 2.156 0.776 -1.903
C -0.855 -0.797 -0.572
C -1.874 -0.637 0.504
C -1.993 0.855 0.512
C -2.027 0.115 -0.783
H 2.554 0.929 1.873
H 3.162 -0.628 1.353
H 0.598 -0.579 1.597
H 0.584 -0.246 -2.617
H 3.037 0.697 0.184
H -0.925 -1.727 -1.131
H -2.544 -1.369 0.916
H -2.937 1.258 0.857
H -1.122 1.455 0.757
H -2.821 0.035 -1.503

Bond lengths, start to saddle to product (Å; atoms in order): O5-H14 0.96, 1.26, 2.27; C1-H14 2.36, 1.36, 1.08


CC[C@]1(Cl)C[C@H]2C[C@@H]1O2 → C=CCC(Cl)(C=O)CC

20
reactant, positions in Å
C 0.583 -2.234 -1.218
C -0.422 -1.110 -1.021
C 0.157 0.148 -0.403
Cl 1.412 0.829 -1.504
C 0.674 -0.008 1.054
C -0.281 0.995 1.708
C -0.205 2.228 0.799
C -0.908 1.222 -0.119
O -1.552 0.651 1.060
H 1.079 -2.493 -0.283
H 1.348 -1.953 -1.938
H 0.081 -3.128 -1.587
H -0.875 -0.845 -1.978
H -1.225 -1.432 -0.356
H 0.510 -1.016 1.430
H 1.723 0.257 1.162
H -0.335 1.046 2.790
H -0.885 3.010 1.122
H 0.768 2.613 0.510
H -1.582 1.488 -0.927

20
transition state, 2.28 eV above the reactant
C 0.603 -2.236 -1.158
C -0.444 -1.154 -0.946
C 0.095 0.130 -0.353
Cl 1.301 0.861 -1.487
C 0.717 -0.017 1.048
C 0.174 1.146 1.781
C -0.313 2.173 0.878
C -1.035 1.200 -0.133
O -2.053 0.672 0.554
H 1.109 -2.488 -0.226
H 1.358 -1.920 -1.875
H 0.135 -3.144 -1.533
H -0.941 -0.915 -1.888
H -1.224 -1.493 -0.260
H 0.469 -0.961 1.533
H 1.808 0.035 0.969
H 0.126 1.194 2.859
H -0.992 2.892 1.329
H 0.489 2.683 0.331
H -1.315 1.608 -1.117

20
product, -0.24 eV relative to the reactant
C 0.987 -2.188 -0.953
C -0.275 -1.342 -1.037
C -0.151 0.075 -0.456
Cl 1.049 0.991 -1.436
C 0.256 0.053 1.011
C 0.295 1.355 1.753
C 0.035 2.574 1.289
C -1.513 0.738 -0.646
O -2.472 0.393 -0.007
H 1.256 -2.411 0.077
H 1.827 -1.687 -1.429
H 0.824 -3.136 -1.462
H -0.587 -1.250 -2.079
H -1.094 -1.822 -0.498
H -0.457 -0.607 1.516
H 1.233 -0.428 1.091
H 0.563 1.253 2.799
H 0.088 3.431 1.945
H -0.220 2.768 0.257
H -1.576 1.509 -1.432

Bond lengths, start to saddle to product (Å; atoms in order): C6-O9 1.47, 2.59, 3.42; C7-C8 1.53, 1.58, 3.08